Computed reactions, easiest found (gas phase, electronic energies; products apart; closed-shell steps only; machine-learned potential)

product, barrier, reaction energy (kJ/mol)

Reactions of CCO[C@H]1C[C@@H](C)O1
C=COCC.CC=O	216 ± 1	49 ± 1
C=CC.CCOC=O	221 ± 1	-19 ± 1
C=C.C[C@@H]1C[C@H](O)O1	295 ± 1	78 ± 1


Reactions of CNC(=O)C(N)c1ccc(Cl)cc1
CN=C=O.NCc1ccc(Cl)cc1	368 ± 4	91 ± 4